Lowest calculated barriers found (gas phase, electronic energies; products apart; closed-shell steps only; from a machine-learned potential)

C=C(Cl)C1(C)CCNNC1=O

| product | barrier (kcal/mol) | reaction energy (kcal/mol) |
|---|---|---|
| C=C(Cl)C1(C)CCNN=C1O | 46.2 ± 0.8 | +4.7 ± 0.8 |
| C[C@@]12C[C@@H](NNC1=O)[C@@]2(C)Cl | 62.6 ± 2.1 | -2.3 ± 0.8 |
| C=C(Cl)C(C)(CC=N)C(=N)O | 70.2 ± 0.8 | 0.0 ± 0.8 |
| C#CC1(C)CCNNC1=O.Cl | 77.5 ± 0.8 | +29.6 ± 0.8 |
| C=C(Cl)C(C)(C=O)CCN=N | 87.6 ± 0.8 | +29.0 ± 0.8 |
| C=C(Cl)[C@@]1(C)C[C@@H](N)NC1=O | 88.0 ± 0.8 | -29.8 ± 0.8 |
| C=NNC(=O)C(C)(C)C(=C)Cl | 108.2 ± 0.8 | +10.3 ± 0.8 |


C#CCC(O)(O)c1ccccc1

| product | barrier (kcal/mol) | reaction energy (kcal/mol) |
|---|---|---|
| C#CCC(=O)c1ccccc1.O | 49.2 ± 0.5 | +8.1 ± 0.5 |
| C#CC.O=C(O)c1ccccc1 | 75.1 ± 0.5 | -3.6 ± 0.5 |
| OC1(O)CC2=C[C@@H]3C=C[C@H]2C1=C3 | 76.1 ± 0.5 | +51.9 ± 0.5 |
| C#CCC1(C(=O)O)C=CC=CC1 | 77.4 ± 0.5 | +11.1 ± 0.5 |


c1ccn(C2CCC2)c1

| product | barrier (kcal/mol) | reaction energy (kcal/mol) |
|---|---|---|
| C=C.C=Cn1cccc1 | 68.6 ± 2.1 | +21.6 ± 0.6 |
| C1=CCC1.C1=CN=CC1 | 71.8 ± 0.6 | +43.2 ± 0.6 |
| C=CCCn1cccc1 | 73.5 ± 0.6 | -2.2 ± 0.6 |
| C=CC(C)n1cccc1 | 80.4 ± 2.1 | -3.5 ± 0.6 |
| C=C(CC)n1cccc1 | 84.3 ± 2.1 | -6.7 ± 0.6 |
| C=C=C/C=N/C1CCC1 | 112.5 ± 0.6 | +42.1 ± 0.6 |


CCC1CC(C)=C=C(F)O1

| product | barrier (kcal/mol) | reaction energy (kcal/mol) |
|---|---|---|
| C=CCC.CC#CC(=O)F | 26.8 ± 0.7 | -5.6 ± 0.7 |
| C=C(C)C#CF.CCC=O | 48.6 ± 0.7 | +24.2 ± 0.7 |
| CCC(=O)CC(C)C#CF | 51.2 ± 0.7 | -2.9 ± 0.7 |
| CC1=C[C@@]2(F)CC[C@@H](C1)O2 | 64.6 ± 0.7 | -54.4 ± 0.7 |